Calculated reactions, lowest barriers found (gas phase, electronic energies; products apart; from a machine-learned potential, ±0.03 eV)

NC(=O)CC(=[NH2+])O[B-](F)(F)F
→ NC1(O)CC(O[B-](F)(F)F)=[NH+]1: activation energy 1.84 eV   energy change 1.40 eV
→ N=C(CC(N)=O)[OH+][B-](F)(F)F: activation energy 2.31 eV   energy change 1.17 eV
→ C=C(N)O.FB(F)F.N=C=O: activation energy 2.73 eV   energy change 2.66 eV

* * *

C/C(NCP)=C(\C)SC#CO
→ C/C(=N\CP)C(C)SC=C=O: activation energy 1.81 eV   energy change -1.53 eV
→ C#CO.CC(=S)/C(C)=N/CP: activation energy 1.96 eV   energy change 0.64 eV

* * *

CC#CSC(N)(S)OC
→ CC=C=S.COC(N)=S: activation energy 0.87 eV   energy change -0.70 eV
→ CC=C=S.COC(=N)S: activation energy 1.04 eV   energy change -0.16 eV
→ CC#CSC(N)=S.CO: activation energy 1.59 eV   energy change -0.09 eV

* * *

CC[C@@](C)(F)[C@@](C)(O)Cl
→ CCC(C)(F)C(C)=O.Cl: activation energy 1.40 eV   energy change 0.28 eV
→ C=C(O)C(C)(F)CC.Cl: activation energy 1.78 eV   energy change 0.80 eV
→ CC[C@](C)(Cl)[C@](C)(O)F: activation energy 2.07 eV   energy change -0.22 eV
→ C=C(CC)C(C)(O)Cl.F: activation energy 2.37 eV   energy change 0.73 eV
→ C/C=C(/C)C(C)(O)Cl.F: activation energy 2.41 eV   energy change 0.82 eV
→ C/C=C(\C)C(C)(O)Cl.F: activation energy 2.76 eV   energy change 0.65 eV
→ C=C(Cl)C(C)(F)CC.O: activation energy 3.33 eV   energy change 0.75 eV

* * *

BCC(=O)CCCC
→ B/C=C(\O)CCCC: activation energy 1.90 eV   energy change -0.05 eV
→ B=C.CCCCC=O: activation energy 2.04 eV   energy change 1.91 eV
→ BC/C(O)=C\CCC: activation energy 2.99 eV   energy change 0.49 eV
→ CCCCC1(O)BC1: activation energy 3.07 eV   energy change 1.34 eV
→ BCC1(O)CCCC1: activation energy 3.63 eV   energy change -0.03 eV

* * *

CNCOC(CN)SC
→ C=NC.CSC(O)CN: activation energy 2.23 eV   energy change 0.65 eV
→ C=C(OCNC)SC.N: activation energy 2.99 eV   energy change 0.62 eV
→ C=N.COC(CN)SC: activation energy 4.29 eV   energy change 1.00 eV